Computed reactions, easiest found (electronic energies, gas phase; relative to separate molecules; products apart, ions in contact; closed-shell steps only)

{
  "reactant": "CN1NC1F",
  "reactions_kcal_mol": [
    {
      "product": "C/N=[NH+]/[CH-]F",
      "barrier": 45.3,
      "reaction_energy": 19.9,
      "error": 0.4,
      "type": "ring opening"
    },
    {
      "product": "C=NC(N)F",
      "barrier": 49.9,
      "reaction_energy": -34.3,
      "error": 0.3
    },
    {
      "product": "CN1C=N1.F",
      "barrier": 65.0,
      "reaction_energy": 29.6,
      "error": 0.4,
      "type": "loss of hydrogen fluoride"
    },
    {
      "product": "C/N=C/NF",
      "barrier": 65.8,
      "reaction_energy": 14.1,
      "error": 2.1
    },
    {
      "product": "C=N.N=CF",
      "barrier": 68.6,
      "reaction_energy": -14.7,
      "error": 2.0
    }
  ]
}

{
  "reactant": "C#CSCO.CC(=O)C(C)S",
  "reactions_kcal_mol": [
    {
      "product": "C=C(O/C(C)=C(\\C)S)SCO",
      "barrier": 40.3,
      "reaction_energy": -21.0,
      "error": 0.8,
      "type": "addition"
    },
    {
      "product": "C=C(SCO)SC(C)C(C)=O",
      "barrier": 63.4,
      "reaction_energy": -38.0,
      "error": 0.8,
      "type": "addition"
    }
  ]
}

{
  "reactant": "S=C1C2=C(B2)ON1Cl",
  "reactions_kcal_mol": [
    {
      "product": "O=C=[BH-]C1=[S+]C/1=N\\Cl",
      "barrier": 6.7,
      "reaction_energy": -57.5,
      "error": 0.6
    }
  ]
}

{
  "reactant": "CN/C(=C\\F)COC",
  "reactions_kcal_mol": [
    {
      "product": "C=C(CF)NC.C=O",
      "barrier": 51.3,
      "reaction_energy": 6.1,
      "error": 0.6,
      "type": "loss of formaldehyde"
    }
  ]
}

{
  "reactant": "CC[CH+]/C=C/CO",
  "reactions_kcal_mol": [
    {
      "product": "C=C[CH+]/C=C\\C.O",
      "barrier": 59.7,
      "reaction_energy": 3.4,
      "error": 0.3,
      "type": "loss of water"
    }
  ]
}

{
  "reactant": "COC(C=N)(CN)CCl",
  "reactions_kcal_mol": [
    {
      "product": "C=N.CO/C(=C/N)CCl",
      "barrier": 51.8,
      "reaction_energy": 24.9,
      "error": 0.7
    },
    {
      "product": "C=O.N/C=C(\\CN)CCl",
      "barrier": 52.5,
      "reaction_energy": 7.2,
      "error": 0.7,
      "type": "loss of formaldehyde"
    },
    {
      "product": "C=N.C=[O+][C-](CN)CCl",
      "barrier": 78.7,
      "reaction_energy": 70.3,
      "error": 0.7
    }
  ]
}

{
  "reactant": "N#C[C@]1(F)OC[C@H](N)C1=O",
  "reactions_kcal_mol": [
    {
      "product": "N#CC1(F)[OH+]CC(N)=C1[O-]",
      "barrier": 73.8,
      "reaction_energy": 67.8,
      "error": 0.7,
      "type": "hydrogen shift"
    },
    {
      "product": "N=C=C(F)C(=O)C(N)C=O",
      "barrier": 79.4,
      "reaction_energy": 24.9,
      "error": 0.8
    },
    {
      "product": "N=C1N[C@H]2CO[C@]1(F)C2=O",
      "barrier": 81.1,
      "reaction_energy": 5.5,
      "error": 0.7
    },
    {
      "product": "N#CC(F)OCC(N)=C=O",
      "barrier": 85.1,
      "reaction_energy": 21.5,
      "error": 0.7
    },
    {
      "product": "COC(F)(C#N)C(=O)C=N",
      "barrier": 111.4,
      "reaction_energy": 17.0,
      "error": 0.7
    }
  ]
}

{
  "reactant": "O=C1[C@]23C=C[C@]12O3.O=C=C[SiH3]",
  "reactions_kcal_mol": [
    {
      "product": "O=C=C[SiH2][C@]12C=C[C@@]1(C=O)O2",
      "barrier": 20.9,
      "reaction_energy": -62.7,
      "error": 0.8
    },
    {
      "product": "O=C=C[SiH2]O[C@H]1[C@]23C=C[C@]12O3",
      "barrier": 23.7,
      "reaction_energy": -50.5,
      "error": 0.8,
      "type": "addition"
    }
  ]
}